[1,2] shift of a group, calculated (electronic energies, gas phase; closed-shell steps only)

reaction energy in kJ/mol
O=C1C=C(c2ccco2)C([O-])(F)O1>>O=C1OC([O-])=CC1(F)c1ccco1  +33 ± 4
C=C=C1ONPN1F>>C=C=C1N=[PH](F)NO1  -264 ± 3
C[C@@H]1C[C@]2(C=N2)NOO1>>CC1CC2(C=N2)[NH+]([O-])O1  -38 ± 3
CON(P)C(F)C(O)O>>CO[PH2]=NC(F)C(O)O  -211 ± 3
CCP(NOC)C(C)N>>CCP(=N)(OC)C(C)N  -235 ± 3
OC#CC1(O)CCN1>>O[C]C1=C(O)NCC1  -110 ± 2
O=C1CSCSN1>>[CH2-][S+]1CC(=O)NS1  +157 ± 2
C=NSCOC>>C=[N+]([S-])COC  +34 ± 2
NC1CPSC1>>NC1C[PH](=S)C1  +22 ± 2
C=C(CO)P(C)CN>>C=C(CO)P(=C)(C)N  +36 ± 2